Calculated reactions (gas phase, electronic energies; relative to separate molecules; machine-learned potential)

Cl[C@@H](Br)[C@@H:2]([NH2:1])[O:3][C@H](Br)[C@@H]1CO1 → Br[C@H]([C@@H]1CO1)[OH:3].ClC(Br)[CH:2]=[NH:1] (fragmentation): broken N1–H4, C2–O3; formed O3–H4; activation energy 42.4 ± 0.8 kcal/mol

Cl[C@@H](Br)[C@H](O[C@H](Br)[C@@H]1[CH2:2][O:3]1)[NH2:1] → Cl[C@@H](Br)[C@@H]1O[C@H](Br)[C@@H]([OH:3])[CH2:2][NH:1]1 (rearrangement): broken N1–H4, C2–O3; formed N1–C2, O3–H4; activation energy 59.1 ± 0.8 kcal/mol

N[C@@H](O[C@H](Br)[C@@H:1]1[CH2:2][O:3]1)[C@@H](Cl)Br → N[C@@H](O[C@H](Br)[C:1]([CH3:2])=[O:3])[C@@H](Cl)Br (rearrangement): broken C1–H4, C2–O3; formed C2–H4; activation energy 62.0 ± 2.2 kcal/mol

N[C@@H:1](O[C@H](Br)[C@@H]1CO1)[C@H:2](Br)[Cl:3] → N/[C:1](O[C@H](Br)[C@@H]1CO1)=[CH:2]/Br.[ClH:3] (loss of hydrogen chloride): broken C1–H4, C2–Cl3; formed Cl3–H4; activation energy 68.7 ± 0.8 kcal/mol

N[C@@H](O[C@H:1](Br)[C@@H:2]1C[O:3]1)[C@@H](Cl)Br → N[C@@H](O/[C:1](Br)=[CH:2]\C[OH:3])[C@@H](Cl)Br (rearrangement): broken C1–H4, C2–O3; formed O3–H4; activation energy 71.4 ± 0.8 kcal/mol

[N+](#[CH:3])[O-:4].c1ccc([C:1]#[CH:2])nc1 → c1ccc(-[c:1]2[cH:2][cH:3]n[o:4]2)nc1 ([3+2] cycloaddition): formed C1–O4, C2–C3; activation energy 13.0 ± 0.8 kcal/mol

C#Cc1ccc[cH:1][n:2]1.[N+](#[CH:3])[O-:4] → C#CC1=CC=C[CH:1]2[N:2]1[CH:3]=N[O:4]2 ([3+2] cycloaddition): formed C1–O4, N2–C3; activation energy 15.6 ± 0.8 kcal/mol

C#Cc1ncc[cH:1][cH:2]1.[N+](#[CH:3])[O-:4] → C#CC1=NC=C[C@@H:1]2[C@H:2]1[CH:3]=N[O:4]2 (cycloaddition): formed C1–O4, C2–C3; activation energy 19.4 ± 0.8 kcal/mol

C#Cc1n[cH:1]cc[cH:2]1.[O-][N+:4]#[CH:3] → C#CC1=N[C@@H:1]2C=C[C@H:2]1[CH:3]=[N+:4]2[O-] ([4+2] cycloaddition): formed C1–N4, C2–C3; activation energy 37.0 ± 0.8 kcal/mol

CCc1c[cH:1][cH:2]cn1.C[N+](=[CH2:3])[O-:4] → CCC1=C[C@@H:1]2[C@H:2](C=N1)[O:4]N(C)[CH2:3]2 ([3+2] cycloaddition): formed C1–C3, C2–O4; activation energy 26.6 ± 0.9 kcal/mol

CCc1nccc[cH:1]1.C[N+](=[CH2:2])[O-:3] → CCc1nccc[c:1]1[CH2:2]N(C)[OH:3] (addition): broken C1–H4; formed C1–C2, H4–O3; activation energy 35.5 ± 0.8 kcal/mol

CCc1c[cH:1]ccn1.C[N+](=[CH2:2])[O-:3] → CCc1c[c:1]([CH2:2]N(C)[OH:3])ccn1 (addition): broken C1–H4; formed C1–C2, H4–O3; activation energy 36.5 ± 0.9 kcal/mol

CCc1ccc[cH:1]n1.C[N+](=[CH2:2])[O-:3] → CCc1ccc[c:1]([CH2:2]N(C)[OH:3])n1 (addition): broken C1–H4; formed C1–C2, H4–O3; activation energy 36.6 ± 0.9 kcal/mol

C[N+](=[CH2:2])[O-:3].c1ccc(C[CH3:1])nc1 → CN([CH2:2][CH2:1]Cc1ccccn1)[OH:3] (addition): broken C1–H4; formed C1–C2, H4–O3; activation energy 45.7 ± 0.8 kcal/mol

ClC[c:1]1nccc[cH:2]1.[O+](=[O:3])[O-:4] → ClC[C@:1]12N=CC=C[C@H:2]1[O:4]O[O:3]2 ([3+2] cycloaddition): formed C1–O3, C2–O4; activation energy 12.5 ± 0.8 kcal/mol

ClCc1c[cH:1][cH:2]cn1.[O+](=[O:3])[O-:4] → ClCC1=C[C@@H:1]2[C@H:2](C=N1)[O:4]O[O:3]2 ([3+2] cycloaddition): formed C1–O3, C2–O4; activation energy 13.8 ± 0.8 kcal/mol

ClCc1ncc[cH:1][cH:2]1.[O+](=[O:3])[O-:4] → ClCC1=NC=C[C@@H:1]2[C@H:2]1[O:3]O[O:4]2 (cycloaddition): formed C1–O4, C2–O3; activation energy 14.4 ± 0.8 kcal/mol